Loss of ketene: 6 computed examples (electronic energies, gas phase; products apart; closed-shell steps only; from a machine-learned potential, ±0.6 kcal/mol)

(reaction energy, barrier; kcal/mol)
- C#COC(C)(CO)SC → C=C=O.CS/C(C)=C/O: -17.8, 31.9
- CC(=O)O/C(C=O)=N\O → C=C=O.O=C/C(O)=N/O: 29.3, 49.5
- CC(=O)O/C(C=O)=N\O → C=C=O.O=CC(=O)NO: 28.3, 65.5
- C=C(N)OCF → C=C=O.NCF: 10.0, 73.4
- CC(=O)[C@@]1(C#N)CN[C@H]1C → C=C=O.CC1NCC1=C=N: 57.0, 78.5
- C=C=C(F)SC(=O)OC=C → C=C=C(F)S[C]O.C=C=O: 64.6, 99.9